Loss of ammonia, calculated barrier and reaction energy (electronic energies, gas phase; relative to separate molecules; products apart, ions in contact; closed-shell steps only)

(barrier, reaction energy; kcal/mol)
- N#CC1=CNC(N)S1 → N.N#Cc1cncs1: 43.5 ± 0.6, -2.8 ± 0.6
- CC1=CCN(N)/C(=C/P)O1 → CC1=CC=N/C(=C/P)O1.N: 50.6 ± 2.1, -17.8 ± 0.7
- CC[C@]1(C)C[C@@H](N)N1 → CCC1(C)CC=N1.N: 62.2 ± 0.6, +15.4 ± 0.6
- C=C(S)C(O)=C=NC(N)O → C=C(S)C(O)=C=NC=O.N: 39.0 ± 0.7, +9.2 ± 0.7
- CC(N)CON(C)C → C/C=C\ON(C)C.N: 78.2 ± 0.6, +14.4 ± 0.6
- B[C@H]([C@H](C)S)[C@H](C)NN → B[C@@H](C(C)=N)[C@H](C)S.N: 74.4 ± 0.7, -18.9 ± 0.6
- NC(=O)/C=C\B(O)O → N.O=C1C=CB(O)O1: 49.7 ± 0.6, +18.5 ± 0.6
- CC(CN)CSP(C)C → C=C(C)CSP(C)C.N: 72.1 ± 0.6, +13.4 ± 0.6
- CO/C(C)=C\CN → C=CC(=C)OC.N: 70.8 ± 0.5, +9.1 ± 0.5
- NCNCC(=O)O → C=NCC(=O)O.N: 52.8 ± 0.5, +14.7 ± 0.5
- C/N=C(\Cl)ON.CCCSCF → C/N=C(/[O-])Cl.CCC/[S+]=C\F.N: 63.8 ± 2.2, +37.7 ± 2.2
- N[C@H]1CC[C@H](F)C1 → FC1CC=CC1.N: 73.6 ± 0.5, +14.7 ± 0.5